Lowest calculated barriers found (gas phase, no zero-point energy; relative to the pair in contact; products in contact; machine-learned potential, ±0.8 kcal/mol)

reaction, barrier, reaction energy (kcal/mol)
BrCCCc1ccccc1.[BH4-] -> B.CCCc1ccccc1.[Br-] | 15 | -18
BrCCCc1ccccc1.[BH4-] -> B.CCBr.[CH2-]c1ccccc1 | 68 | 50
BrCCCc1ccccc1.[BH4-] -> B.CCc1ccccc1.[CH2-]Br | 73 | 58
BrCCCc1ccccc1.[BH4-] -> [BH3-]C1C=CC=C(CCCBr)C1 | 79 | 8
BrCCCc1ccccc1.[BH4-] -> [BH3-][C@@H]1C=CC=C[C@H]1CCCBr | 83 | 12